Computed reactant, transition state and product (electronic energies, gas phase; machine-learned potential, ±0.5 kcal/mol)

C/N=C(/C=O)C[SiH3] → C/N=C1/CO[SiH2]C1

Reactant (Å):
C -0.1 -1.2 2.1
N 0.8 -0.1 1.5
C 0.8 0.1 0.3
C 1.7 1.2 -0.2
O 1.7 1.6 -1.3
C -0.1 -0.5 -0.8
Si -1.4 0.7 -1.5
H -0.2 -2.0 1.5
H -1.1 -0.7 2.3
H 0.3 -1.5 3.0
H 2.3 1.6 0.6
H 0.6 -0.8 -1.6
H -0.6 -1.4 -0.5
H -1.0 1.1 -2.9
H -2.7 -0.0 -1.5
H -1.5 1.8 -0.6

Transition state (Å), 49.2 kcal/mol above it:
C 0.4 -1.5 2.0
N 0.7 -0.2 1.6
C 0.4 0.1 0.3
C 0.7 1.4 -0.2
O 1.1 1.4 -1.5
C -0.3 -0.7 -0.8
Si -0.9 0.9 -1.6
H 0.4 -2.3 1.3
H -0.6 -1.5 2.5
H 1.1 -1.8 2.8
H 1.1 2.2 0.5
H 0.4 -1.2 -1.4
H -1.0 -1.4 -0.4
H -0.8 1.3 -3.0
H -2.4 0.9 -1.4
H -0.7 1.9 -0.3

Product (Å), at -32.7 kcal/mol:
C 0.3 -1.6 1.9
N 0.6 -0.2 1.6
C 0.3 0.2 0.4
C 0.6 1.6 0.1
O 0.1 2.0 -1.2
C -0.4 -0.6 -0.7
Si -0.8 0.8 -1.9
H 0.3 -2.3 1.1
H -0.7 -1.7 2.4
H 1.0 -2.0 2.6
H 1.7 1.8 0.1
H 0.3 -1.3 -1.1
H -1.2 -1.1 -0.4
H -0.3 0.6 -3.3
H -2.2 1.1 -2.0
H 0.2 2.3 0.9

Changing bonds at start, saddle and product (Å; atoms numbered as listed): Si7–H16 1.48, 1.65, 3.30; C4–H16 3.23, 1.49, 1.09; O5–Si7 3.18, 2.05, 1.64